Calculated relative energies of isomers, kcal/mol (gas phase, electronic energies; best shapes found; ±0.5 kcal/mol)

isomer,energy
C=C(OC)[SiH](C)O,0.0
CO[C@]1(C)O[Si@@H]1C,27.2
COC1(C)[OH+][Si-]1C,62.6
C=[SiH]C(C)(O)OC,65.6